[1,3] hydrogen shift, calculated (gas phase, electronic energies; closed-shell steps only; machine-learned potential)

(reaction energy; kJ/mol)
Clc1ccc(C2C=N2)cc1>>ClC1=CC/C(=C2C=N\2)C=C1  +169 ± 3
CC1(F)CNCC=C1N>>CC1(F)CNCCC1=N  -8 ± 3
CC(C)C(O)C=O>>CC(C)/C(O)=C\O  +48 ± 1
CO[Si@@H]1C[C@@H]1C(C)=O>>C=C(O)[C@H]1C[Si@H]1OC  +70 ± 2
S=C(CS)C1CN1>>SC/C(S)=C1/CN1  +60 ± 2
CCN[C@@H](N)[C@@H]1C[C@@H]1C>>CCN[C@@H]([NH3+])[C-]1C[C@@H]1C  +285 ± 3
CC#CC1(/N=C/C)CC1>>C=CNC1(C#CC)CC1  +29 ± 3
O=C(F)CC1=CCOC1>>O/C(F)=C\C1=CCOC1  +79 ± 3
CCCC1C=CC(=S)C1>>CCCC1C=CC(S)=C1  +29 ± 3
C=CC(=N)CS>>C=C=C(N)CS  +68 ± 2
CC1=NC(=O)OCC1F>>C=C1NC(=O)OCC1F  -26 ± 3
C=C[C@@H](C)C1=NC[C@@]1(C)Cl>>C=C/C(C)=C1/NCC1(C)Cl  -10 ± 3
N=C1C=COC1>>NC1=C=COC1  +179 ± 2
CC1=C(C=O)C(=O)CO1>>CC1OCC(=O)C1=C=O  +52 ± 2
CC#CC(C)=C=NC>>C=N/C=C(\C)C#CC  -40 ± 2